Lowest calculated barriers found (gas phase, no zero-point energy; relative to separate molecules; from a machine-learned potential, ±0.8 kcal/mol)

reaction, barrier, reaction energy (kcal/mol)
C=C(O)N=C=N.S=CC1=CS1>>N#C/N=C(\O)CC1S/C1=C\S  2  -64
C=C(O)N=C=N.S=CC1=CS1>>N=C1N=C(O)C[C@]2(C=S)S[C@H]12  9  -88
C=C(O)N=C=N.S=CC1=CS1>>N=C=NC1(O)CC1(C=S)C=S  10  -39
C=C(O)N=C=N.S=CC1=CS1>>N=C=NC(=O)CC(S)C1=CS1  11  -35